Isomers, calculated energies in kcal/mol (gas phase, electronic energies; best shapes found; ±0.5 kcal/mol)

CC(C[SiH3])C(C)(C)Br < CC(C)(C)C(Br)C[SiH3] < CC(Br)C(C)(C)C[SiH3]
0.0, 0.3, 0.8

---

C=NCNC(=O)O < C=NCN=C(O)O < C=[N+](C)/N=C(\[O-])O < CN1CN1C(=O)O
0.0, 15.6, 32.2, 39.1